Easiest reactions found, calculated (gas phase, electronic energies; ±0.7 kcal/mol)

# C=C=C1CN(CCl)C1NC
- C=C/C(=C/NC)C/N=C/Cl: barrier 46.5 kcal/mol, reaction energy -30.4 kcal/mol
- C#C[C-]1CN(CCl)C1[NH2+]C: barrier 56.7 kcal/mol, reaction energy 49.3 kcal/mol
- C=C=C(/C=N\C)CNCCl: barrier 62.1 kcal/mol, reaction energy -10.6 kcal/mol